Calculated reactions, lowest barriers found (gas phase, electronic energies; products apart; closed-shell steps only; from a machine-learned potential, ±0.7 kcal/mol)

# CCOC(NC)/C(C)=N/C
- C/N=C(\C)C(O)NC.C=C: ΔE +16 kcal/mol; Ea = 70 kcal/mol  (loss of ethylene)
- C=N/C(C)=C\OCC.CN: ΔE +22 kcal/mol; Ea = 78 kcal/mol  (loss of methylamine)